Isomers by computed energy, kcal/mol (electronic energies, gas phase; best shapes found; ±0.6 kcal/mol)

C/N=C1\CCCS1  0
C=CCC(=S)NC  6
C=CC/C(S)=N\C  21
C=N[C@@]1(S)C[C@H]1C  28

N/N=C\SN(O)C(=O)Cl  0
N=NC(SNO)C(=O)Cl  12
N=N[C@H](S)[C@](O)(Cl)N=O  23
N=N[C@@H]1SN(O)[C@@]1(O)Cl  23